O=CCBr with 10 partners: lowest computed barriers found (gas phase, electronic energies; relative to separate molecules)

| partner | products | barrier (kcal/mol) | reaction energy (kcal/mol) |
|---|---|---|---|
| nitrone | CN1COC(CBr)O1 | 4.5 ± 0.6 | -20.9 ± 0.6 |
| formic acid | O=COC(O)CBr | 10.1 ± 0.5 | -12.0 ± 0.5 |
| diazomethane | BrCC1CN=NO1 | 11.8 ± 0.5 | -14.2 ± 0.5 |
| vinyl alcohol | O=CCC(O)CBr | 13.5 ± 0.5 | -27.2 ± 0.5 |
| N,N-dimethylvinylamine | CN(C)[C@@H]1CC[C@@H](Br)O1 | 19.0 ± 0.7 | -31.6 ± 0.6 |
| 1-methoxybutadiene | CO[C@@H]1C=CCO[C@@H]1CBr | 26.8 ± 0.7 | -21.7 ± 0.7 |
| hydroxylamine | NOC(O)CBr | 31.0 ± 0.4 | -16.7 ± 0.4 |
| hydrogen fluoride | OC(F)CBr | 34.4 ± 0.3 | -13.2 ± 0.3 |
| water | OC(O)CBr | 35.2 ± 0.3 | -13.0 ± 0.3 |
| 1,3-butadiene | C/C=C\CC(=O)CBr | 37.6 ± 0.6 | -28.3 ± 0.6 |